Easiest reactions found, calculated (electronic energies, gas phase; products apart; ±0.03 eV)

# CC(N)OC(C)(C)C#CCl

| product | barrier (eV) | reaction energy (eV) | kind |
|---|---|---|---|
| CC(C)=C=CCl.CC(N)=O | 1.63 | -0.93 |  |
| CC(C)(O)C#CCl.CC=N | 2.04 | 0.58 |  |
| C=CN.CC(C)(O)C#CCl | 2.28 | 0.71 |  |

* * *

# C[C@](O)(C=N)[C@@H](O)CO

| product | barrier (eV) | reaction energy (eV) | kind |
|---|---|---|---|
| C/C(O)=C\N.O=CCO | 2.13 | 1.05 |  |
| CC(O)(C=N)/C=C\O.O | 3.47 | 0.44 | loss of water |
| C/C(C=N)=C(\O)CO.O | 3.48 | 0.55 | loss of water |
| C=C(O)C(C)(O)C=N.O | 3.56 | 0.44 | loss of water |
| CC(O)C=N.O=CCO | 4.30 | 0.87 |  |
| CC(=O)C=N.OCCO | 4.47 | 0.86 |  |
| C=O.CC(O)(C=N)CO | 4.72 | 1.04 | loss of formaldehyde |

* * *

# CCCCC(=O)Br

| product | barrier (eV) | reaction energy (eV) | kind |
|---|---|---|---|
| Br.CCCC=C=O | 1.75 | 1.34 | loss of hydrogen bromide |
| Br.CC1CCC1=O | 2.85 | 1.20 | loss of hydrogen bromide |
| C=C(O)Br.C=CC | 2.92 | 1.94 | loss of propene |
| Br.CCC1CC1=O | 3.25 | 2.16 | loss of hydrogen bromide |
| CC(Br)CCC=O | 3.38 | 0.33 |  |
| CCCCBr.[C-]#[O+] | 3.38 | 0.46 | loss of carbon monoxide |
| CCC/C=C(\O)Br | 3.51 | 0.88 | [1,3] hydrogen shift |

* * *

# CS(=O)(=O)CC(=N)C(N)=O

| product | barrier (eV) | reaction energy (eV) | kind |
|---|---|---|---|
| CS(=O)([O-])=CC(=N)C(=[NH2+])O | 1.82 | 1.29 | [1,4] hydrogen shift |
| CS1(=O)(O)CC(=N)C(=O)N1 | 2.47 | 2.35 |  |
| CS(=O)(=O)CC(=N)C(=N)O | 2.63 | 0.66 |  |
| C=S1(=O)CC(=N)C(N)(O)O1 | 2.70 | 2.63 |  |
| CS(=O)(O)=CC(=N)C(N)=O | 2.90 | 1.64 | [1,3] hydrogen shift |
| C=S(=O)(O)CC(=N)C(N)=O | 3.12 | 2.09 | [1,3] hydrogen shift |